Computed reactions, easiest found (gas phase, no zero-point energy; reactants and products apart; closed-shell steps only; from a machine-learned potential)

{"reactant": "CCC(S)CC(C)(C)OC", "reactions_kj_mol": [{"product": "C=C(C)CC(S)CC.CO", "barrier": 289, "reaction_energy": 66, "error": 3, "type": "loss of methanol"}, {"product": "CCC=S.COC(C)(C)C", "barrier": 329, "reaction_energy": 84, "error": 3}, {"product": "CC.COC(C)(C)CC=S", "barrier": 337, "reaction_energy": 84, "error": 3, "type": "loss of ethane"}, {"product": "C.C=C(CC(S)CC)OC", "barrier": 390, "reaction_energy": 72, "error": 9, "type": "loss of methane"}]}
{"reactant": "FC1=NOCO1.NP1=CC=1F", "reactions_kj_mol": [{"product": "FC1=P(NC2(F)NOCO2)=C1", "barrier": 166, "reaction_energy": -78, "error": 3, "type": "addition"}]}
{"reactant": "C[C@@H]1OC(F)=C[C@H]1SN", "reactions_kj_mol": [{"product": "C[C@H]1[C@H](SN)[C@@H]1C(=O)F", "barrier": 200, "reaction_energy": -24, "error": 9, "type": "[1,3] shift of a group"}, {"product": "C[C@H]1C=C[C@](F)(SN)O1", "barrier": 238, "reaction_energy": -13, "error": 9, "type": "[1,3] shift of a group"}, {"product": "C[C@H]1C=C[C@@H](F)O1.N=S", "barrier": 243, "reaction_energy": 155, "error": 9}, {"product": "C=CC(CC(=O)F)SN", "barrier": 275, "reaction_energy": -48, "error": 3}]}
{"reactant": "CBCC(=O)C(N)O", "reactions_kj_mol": [{"product": "CBCC(=O)C=O.N", "barrier": 158, "reaction_energy": 57, "error": 2, "type": "loss of ammonia"}, {"product": "CBCC(=O)C=N.O", "barrier": 243, "reaction_energy": 65, "error": 2, "type": "loss of water"}, {"product": "CBC[C@@]1(O)N[C@@H]1O", "barrier": 250, "reaction_energy": 98, "error": 2}]}
{"reactant": "CC/C=C(/C)SN", "reactions_kj_mol": [{"product": "C/C=C/C(C)=S.N", "barrier": 227, "reaction_energy": 10, "error": 2, "type": "loss of ammonia"}, {"product": "C/C=C\\C(C)=S.N", "barrier": 271, "reaction_energy": 30, "error": 9, "type": "loss of ammonia"}]}
{"reactant": "C=CC(C)(C)[OH2+]", "reactions_kj_mol": [{"product": "CC(=[OH+])C(C)C", "barrier": 122, "reaction_energy": -81, "error": 1}]}
{"reactant": "C[C@@H]1N[C@H]1[C@@]1(N)[BH2-][NH2+]O1", "reactions_kj_mol": [{"product": "C[C@@H]1N[C@H]1C(=N)[BH2-][NH2+]O", "barrier": 146, "reaction_energy": -25, "error": 3}, {"product": "C/C=N/CC1(N)[BH2-][NH2+]O1", "barrier": 295, "reaction_energy": -37, "error": 3}, {"product": "CC/N=C/C1(N)[BH2-][NH2+]O1", "barrier": 295, "reaction_energy": -25, "error": 3}, {"product": "CC1N/C1=C(/N)[BH2-][NH2+]O", "barrier": 355, "reaction_energy": 42, "error": 3}]}
{"reactant": "CCC(C#CCCN)OC", "reactions_kj_mol": [{"product": "C=O.CCC=C=CCCN", "barrier": 206, "reaction_energy": 50, "error": 3, "type": "loss of formaldehyde"}, {"product": "C=C=CC(CC)OC.C=N", "barrier": 217, "reaction_energy": 98, "error": 3}, {"product": "C=CC#CC(CC)OC.N", "barrier": 266, "reaction_energy": 58, "error": 3, "type": "loss of ammonia"}, {"product": "C=C.COC=C=CCCN", "barrier": 270, "reaction_energy": 119, "error": 3, "type": "loss of ethylene"}, {"product": "C=C=C(CN)C(CC)OC", "barrier": 281, "reaction_energy": 4, "error": 3, "type": "[1,3] shift of a group"}, {"product": "C=N.CC#CC(CC)OC", "barrier": 337, "reaction_energy": 91, "error": 9}]}